Loss of methane: 6 computed examples (electronic energies, gas phase; products apart, ions in contact; closed-shell steps only)

reaction energy, barrier in kcal/mol
CC/C(=C(\C)N)C(C)Br>>C.CC/C(=C\Br)C(C)=N  +17.9 ± 0.6  70.4 ± 0.6
CC(C)(F)C(C)(N)S>>C.CC(C)(F)C(N)=S  -0.5 ± 0.6  72.0 ± 0.6
CC(=N)C(=O)CC1CC1>>C.N#CC(=O)CC1CC1  +12.0 ± 0.6  101.3 ± 0.7
CCCC(C(=O)[O-])c1ccccc1>>C.[O-]C1=C(c2ccccc2)CCO1  +21.0 ± 0.5  81.2 ± 0.6
C/C(=N\N)[C@](C)(N)[C@@H](C)S>>C.C[C@@H](S)[C@@](C)(N)C#[N+][NH-]  +43.6 ± 0.7  86.7 ± 0.7
CCCOC(O)OC>>C.CCCOC(=O)O  -23.4 ± 0.3  98.5 ± 0.3